Computed barriers for different R in [R]C=CN(C)C with nitrone ([3+2] cycloaddition) (gas phase, no zero-point energy; relative to separate molecules; lowest routes found; machine-learned potential, ±0.04 eV)

R = fluoromethyl: C=[N+](C)[O-].CN(C)/C=C/CF → CN1C[C@H](CF)[C@@H](N(C)C)O1

| R | barrier relative to R = H (eV) | reaction energy (eV) |
|---|---|---|
| fluoromethyl | -0.03 | -1.36 |
| acetyl | 0.05 | -1.09 |
| H | 0.00 | -1.24 |
| 2-oxopropyl | -0.02 | -1.32 |
| methoxycarbonyl | -0.07 | -1.07 |
| 4-pyridyl | 0.01 | -1.20 |
(R = H: 0.53 eV)